Computed reactant, transition state and product (electronic energies, gas phase; ±3 kJ/mol)

COC(C)(C)C(C)CF → CC(C)=C(C)CF.CO (loss of methanol)

24
reactant, positions in Å
C -1.82 1.63 -0.12
O -1.66 0.33 -0.61
C -0.34 -0.25 -0.57
C -0.60 -1.66 -1.10
C 0.59 0.47 -1.53
C 0.19 -0.27 0.89
C 1.00 0.97 1.30
C 1.02 -1.50 1.22
F 2.17 -1.55 0.43
H -1.14 2.35 -0.58
H -1.70 1.68 0.97
H -2.84 1.92 -0.35
H 0.32 -2.21 -1.23
H -1.26 -2.21 -0.42
H -1.11 -1.58 -2.06
H 1.57 -0.00 -1.53
H 0.72 1.52 -1.27
H 0.18 0.42 -2.54
H -0.69 -0.35 1.52
H 0.49 1.90 1.06
H 1.97 0.97 0.80
H 1.17 0.95 2.37
H 0.47 -2.42 1.06
H 1.35 -1.45 2.26

24
transition state, 264 kJ/mol above the reactant
C -2.15 1.56 -0.29
O -1.69 0.24 -0.12
C 0.14 -0.28 -0.57
C -0.19 -1.51 -1.36
C 0.62 0.87 -1.38
C 0.45 -0.38 0.84
C 1.32 0.69 1.47
C 0.64 -1.74 1.41
F 1.90 -2.28 1.04
H -2.21 1.79 -1.35
H -1.49 2.29 0.19
H -3.15 1.66 0.14
H 0.73 -2.05 -1.56
H -0.87 -2.16 -0.82
H -0.65 -1.24 -2.31
H 1.65 0.65 -1.68
H 0.64 1.80 -0.82
H 0.02 1.00 -2.27
H -0.88 -0.01 0.82
H 0.95 1.70 1.28
H 2.36 0.64 1.13
H 1.33 0.55 2.55
H -0.10 -2.46 1.09
H 0.65 -1.70 2.50

24
product, 43 kJ/mol relative to the reactant
C -2.35 1.83 0.37
O -2.28 0.41 0.45
C 0.61 -0.51 -0.79
C 0.06 -1.65 -1.61
C 0.84 0.73 -1.62
C 0.84 -0.55 0.53
C 1.36 0.62 1.34
C 0.61 -1.77 1.37
F 1.77 -2.06 2.09
H -2.05 2.20 -0.61
H -1.73 2.31 1.13
H -3.39 2.10 0.55
H 0.70 -1.82 -2.47
H -0.03 -2.58 -1.06
H -0.93 -1.38 -1.99
H 1.52 0.50 -2.43
H 1.25 1.56 -1.06
H -0.10 1.05 -2.08
H -1.37 0.16 0.29
H 1.05 1.58 0.94
H 2.45 0.61 1.38
H 1.01 0.54 2.37
H 0.36 -2.65 0.79
H -0.18 -1.59 2.10

Bond lengths, start to saddle to product (Å; atoms in order): O2-C3 1.44, 1.96, 3.27; C6-H19 1.10, 1.39, 2.33; O2-H19 2.44, 1.26, 0.96


COC1(Cl)NC=NO1 → COc1ncno1.Cl (loss of hydrogen chloride)

13
reactant, positions in Å
C -1.06 -0.90 -1.72
O -0.74 -0.99 -0.32
C -0.14 0.10 0.19
Cl -1.39 1.51 0.22
N 0.35 -0.11 1.50
C 1.54 0.57 1.55
N 1.97 0.95 0.41
O 0.97 0.52 -0.52
H -1.72 -0.06 -1.90
H -1.56 -1.83 -1.95
H -0.15 -0.80 -2.30
H -0.31 -0.07 2.27
H 2.09 0.74 2.46

13
transition state, 50 kJ/mol above the reactant
C -1.13 -0.75 -1.71
O -0.64 -1.14 -0.39
C 0.26 -0.39 0.12
Cl -1.70 1.48 0.79
N 0.45 -0.21 1.43
C 1.55 0.61 1.49
N 2.09 0.83 0.35
O 1.23 0.14 -0.57
H -1.61 0.22 -1.58
H -1.83 -1.52 -1.97
H -0.30 -0.71 -2.41
H -0.43 0.03 1.92
H 1.93 1.03 2.41

13
product, -47 kJ/mol relative to the reactant
C -0.60 -1.00 -2.07
O -0.86 -0.62 -0.71
C 0.11 0.00 -0.09
Cl -2.19 0.22 3.41
N 0.07 0.42 1.14
C 1.31 0.99 1.27
N 2.07 0.94 0.22
O 1.25 0.26 -0.72
H -0.38 -0.13 -2.68
H -1.51 -1.49 -2.41
H 0.24 -1.70 -2.11
H -1.30 0.28 2.46
H 1.65 1.45 2.18

Bond lengths, start to saddle to product (Å; atoms in order): C3-Cl4 1.89, 2.79, 4.19; N5-H12 1.01, 1.03, 1.91; Cl4-H12 2.80, 2.24, 1.30


C=N[C@]12N=C[C@H]1OC2=O → C=Nc1nccoc1=O (ring opening)

13
reactant, positions in Å
C 1.63 0.82 1.45
N 1.11 -0.25 1.00
C 0.18 -0.11 -0.04
N -0.49 1.21 -0.35
C -1.64 0.63 -0.41
C -1.20 -0.78 -0.12
O -0.82 -1.48 -1.35
C 0.44 -0.91 -1.34
O 1.32 -1.06 -2.11
H 2.36 0.74 2.25
H 1.36 1.81 1.08
H -2.58 1.10 -0.67
H -1.65 -1.43 0.61

13
transition state, 145 kJ/mol above the reactant
C 2.35 0.26 0.73
N 1.23 -0.24 1.15
C 0.21 -0.33 0.28
N 0.32 0.04 -1.11
C -0.77 0.63 -1.39
C -1.73 0.66 -0.25
O -2.12 -0.62 0.15
C -0.96 -1.20 0.63
O -0.97 -2.22 1.24
H 2.51 0.54 -0.30
H 3.15 0.38 1.45
H -0.99 0.99 -2.39
H -2.44 1.43 -0.03

13
product, -153 kJ/mol relative to the reactant
C 2.52 -0.64 0.40
N 1.49 -0.39 1.10
C 0.32 -0.05 0.42
N 0.32 0.87 -0.49
C -0.91 1.23 -1.02
C -2.05 0.66 -0.61
O -2.07 -0.32 0.32
C -0.90 -0.77 0.88
O -0.92 -1.68 1.66
H 2.50 -0.67 -0.69
H 3.45 -0.83 0.92
H -0.91 2.00 -1.77
H -3.04 0.92 -0.96

Bond lengths, start to saddle to product (Å; atoms in order): C3-C6 1.54, 2.23, 2.68